Isomers, calculated energies in kcal/mol (electronic energies, gas phase; best shapes found)

CC1(N=O)CNC=NO1  0.0
CC1=NOC(N=O)NC1  7.9 ± 0.6
C=C(CN/C=N\O)N=O  12.0 ± 2.1
CC1(N=O)CN[C]NO1  24.1 ± 0.6
C/C(CNC=[N+]=O)=N/[O-]  34.9 ± 2.1
CC1(N=O)CN=C[N-][OH+]1  47.1 ± 0.7

C#CCC(C)/N=C/C  0.0
C=C=CC(C)/N=C/C  0.5 ± 0.6
C#CCC(C)NC=C  4.9 ± 0.6
C[C@@H]1C=C=C[C@H](C)N1  12.5 ± 0.6
C[C@@H]1C=C=C[C@@H](C)N1  13.3 ± 0.6

C=N/C=N\OCSN/C=N/O  0.0
C=N/C=N\OCSN/C=[NH+]\[O-]  9.2 ± 0.8
C=N/C=N\OCSNC1NO1  18.1 ± 0.8